Calculated reactions, lowest barriers found (electronic energies, gas phase; relative to separate molecules; closed-shell steps only; from a machine-learned potential, ±0.4 kcal/mol)

N#CCC#N.O

| product | barrier (kcal/mol) | reaction energy (kcal/mol) | kind |
|---|---|---|---|
| N#CCC(=N)O | 55.2 | -15.2 | addition |
| N#CC/C=N/O | 89.2 | +26.3 | addition |